Loss of hydrogen bromide, calculated barrier and reaction energy (electronic energies, gas phase; products apart; ±0.6 kcal/mol)

(barrier, reaction energy; kcal/mol)
- CC(=S)OC(C)Br → Br.C=COC(C)=S: 47.2, 23.2
- O[C@]1(Br)C[C@H](F)O1 → Br.O=C1CC(F)O1: 20.4, -3.4
- BNSC(=O)SC(N)Br → BNSC(=O)SC=N.Br: 28.9, 18.8
- CN[Si@H]1CNC[C@]1(C)Br → Br.CN[SiH]1CNC=C1C: 44.5, 12.0
- CCC(C)(Br)NOC → Br.CC/C(C)=N\OC: 21.0, 8.1
- C[C@]1(CO)N[C@H]1Br → Br.CC1(CO)C=N1: 44.3, 27.1
- C/C(=C\N)C(C)(S)Br → Br.CC(=S)/C(C)=C/N: 19.8, 7.6
- CCC(C)(Br)NOC → Br.C/C=C(\C)NOC: 25.1, 22.8
- CC(C)=CC(=N)Br → Br.C=C(C)C=C=N: 43.1, 29.8
- C#C[Si@]1(S)N[C@@H]1Br → Br.C#C[Si]1(S)C=N1: 29.5, 23.1